Lowest calculated barriers found (electronic energies, gas phase; products apart; closed-shell steps only; from a machine-learned potential)

Reactions of C[C@@H](CC#N)C[C@H](C)N

| product | reaction energy (kcal/mol) | barrier (kcal/mol) | kind |
|---|---|---|---|
| C/C=C/C(C)CC#N.N | +15 ± 1 | 72 ± 1 | loss of ammonia |
| C=CCC(C)CC#N.N | +17 ± 1 | 73 ± 1 | loss of ammonia |
| C/C=C\C(C)N.C=C=N | +52 ± 1 | 74 ± 1 |  |
| C=C=N.C=CCC(C)N | +53 ± 1 | 75 ± 1 |  |
| C.CC(CC#N)CC=N | +16 ± 1 | 87 ± 2 | loss of methane |
| C[C@H](N)[C@@H]1N[C]C[C@@H]1C | +40 ± 1 | 93 ± 1 |  |
| C[C@H]1C[C]NC[C@H](N)C1 | +46 ± 1 | 100 ± 1 |  |
| C.CC(/C=C/N)CC#N | +17 ± 1 | 110 ± 1 | loss of methane |

Reactions of C=C(C)O[C@@H]1C[C@@H](C)CO1

| product | reaction energy (kcal/mol) | barrier (kcal/mol) | kind |
|---|---|---|---|
| CC(C)=O.CC1C=COC1 | +10 ± 1 | 46 ± 1 | loss of acetone |
| C=C(C)O.CC1C=COC1 | +21 ± 1 | 58 ± 1 |  |
| CC(=O)C[C@@H]1C[C@@H](C)CO1 | -13 ± 1 | 59 ± 1 | [1,3] shift of a group |
| C#CC.C[C@H]1CO[C@H](O)C1 | +32 ± 1 | 83 ± 1 |  |
| C=C(C)OCCC(C)C=O | +6 ± 1 | 84 ± 1 |  |
| C=C=C.C[C@H]1CO[C@H](O)C1 | +33 ± 1 | 85 ± 1 |  |
| C=C(C)CC(O)OC(=C)C | +9 ± 1 | 91 ± 1 |  |

Reactions of CCC(F)(Cl)Cl

| product | reaction energy (kcal/mol) | barrier (kcal/mol) | kind |
|---|---|---|---|
| C/C=C(/F)Cl.Cl | +19 ± 1 | 59 ± 1 | loss of hydrogen chloride |
| C/C=C(\F)Cl.Cl | +19 ± 1 | 59 ± 1 | loss of hydrogen chloride |
| CC=C(Cl)Cl.F | +15 ± 1 | 70 ± 1 | loss of hydrogen fluoride |
| CC(F)(Cl)CCl | -4 ± 1 | 84 ± 1 |  |
| ClC1(Cl)CC1.F | +25 ± 1 | 94 ± 1 | loss of hydrogen fluoride |
| CC(Cl)(Cl)CF | +2 ± 1 | 102 ± 1 |  |
| C=C(Cl)Cl.CF | +32 ± 1 | 116 ± 1 | loss of fluoromethane |

Reactions of C[C@@H]1S[C@H](C)[C@H]1N=O

| product | reaction energy (kcal/mol) | barrier (kcal/mol) | kind |
|---|---|---|---|
| CC1=[S+][C@@H](C)[C@@H]1N[O-] | +28 ± 2 | 44 ± 1 | [1,3] hydrogen shift |
| C=CSC(C)/C=N/O | -8 ± 1 | 46 ± 1 |  |
| C/C=C/N=O.CC=S | +24 ± 1 | 56 ± 2 | retro-[2+2] cycloaddition |
| C=C[C@@H](N=O)[C@H](C)S | +7 ± 1 | 57 ± 2 |  |
| CC1[SH+]C(C)C1=N[O-] | +52 ± 1 | 62 ± 1 | hydrogen shift |